Retro-[4+2] cycloaddition: 10 computed examples (gas phase, no zero-point energy; products apart; closed-shell steps only; machine-learned potential, ±0.7 kcal/mol)

(reaction energy, barrier; kcal/mol)
C=C1CP(C)C=C=C1Br → C/P=C\C#CBr.C=C=C: 48, 68
C[C@]1(N)N=C(F)C[C@H](S)S1 → C=C(F)/N=C(\C)N.S=CS: 30, 43
CC(O)C1=C=CCCN1C → C#C/C(=N/C)C(C)O.C=C: 22, 51
COC1(F)C=CSC(=N)S1 → CO/C(F)=C/C=S.N=C=S: 15, 35
C=C1CP(C)C=C=C1Br → C#CC(Br)=C=C.C=PC: 50, 57
COC1(F)C=CSC(=N)S1 → CO/C(F)=C\C=S.N=C=S: 17, 35
OC1NOC=CO1 → N=CO.O=CC=O: -27, 24
OCC1=C=NNCS1 → C=S.N=NC#CCO: 41, 46
CC1=C=CC(N)CN1 → C=N.CC#C/C=C\N: 6, 36
CCC1([SiH2]C)OCOC=C1S → C=O.CC/C([SiH2]C)=C(\S)C=O: 12, 38